Calculated reactions, lowest barriers found (gas phase, no zero-point energy; reactants and products apart; closed-shell steps only)

Reactions of C=C(O)N=C=N.ONC(S)CS
* C/C(O)=N\C(=N)[C@H](S)[C@@H](S)NO, activation energy 51.5 ± 0.8 kcal/mol, ΔE -32.6 ± 0.8 kcal/mol
* N=C/N=C(/O)C[C@H](S)[C@@H](S)NO, activation energy 55.7 ± 0.8 kcal/mol, ΔE -27.2 ± 0.8 kcal/mol

Reactions of C=CC(CCC)SC
* C/C=C/CCC.C=S, activation energy 41.5 ± 0.6 kcal/mol, ΔE +24.9 ± 0.6 kcal/mol
* C/C=C\CCC.C=S, activation energy 44.5 ± 0.6 kcal/mol, ΔE +26.0 ± 0.6 kcal/mol
* C=CC(CC)CSC, activation energy 97.2 ± 0.7 kcal/mol, ΔE +0.5 ± 0.6 kcal/mol

Reactions of CCC(CN)(N=O)C(C)=S
* C=N.CC/C(=N/O)C(C)=S, activation energy 25.8 ± 0.7 kcal/mol, ΔE +6.3 ± 0.7 kcal/mol
* CCC(C=N)(NO)C(C)=S, activation energy 37.0 ± 0.7 kcal/mol, ΔE -10.0 ± 0.7 kcal/mol
* C=C([S-])C(CC)(CN)[NH+]=O, activation energy 42.0 ± 2.1 kcal/mol, ΔE +22.6 ± 2.1 kcal/mol
* C=C.CC(=S)/C(CN)=N/O, activation energy 48.8 ± 0.7 kcal/mol, ΔE +7.4 ± 0.7 kcal/mol
* C=C=S.CC/C(CN)=N/O, activation energy 51.6 ± 0.7 kcal/mol, ΔE +10.4 ± 0.7 kcal/mol
* CC[C@]1(N=O)CN[C@@]1(C)S, activation energy 77.3 ± 0.7 kcal/mol, ΔE +6.7 ± 0.7 kcal/mol

Reactions of Cc1ncc(F)o1.[BH2-]1CC1C1=[NH+]C1
* C[C@H]1N=C[C@](F)(BC/C=C2\CN2)O1, activation energy 27.4 ± 0.9 kcal/mol, ΔE -18.6 ± 0.9 kcal/mol